Easiest reactions found, calculated (electronic energies, gas phase; reactants and products apart; machine-learned potential, ±0.5 kcal/mol)

Start: C#CCCOC(C)=O.C=COC

| product | reaction energy (kcal/mol) | barrier (kcal/mol) | kind |
|---|---|---|---|
| C#CCCOC(=C)OC(C)OC | +8 | 46 | addition |

Start: C=COC.COC(C)=O

| product | reaction energy (kcal/mol) | barrier (kcal/mol) | kind |
|---|---|---|---|
| C=C(OC)OC(C)OC | +10 | 44 | addition |
| C=C(OC)OCCOC | +19 | 59 | addition |
| C=C(OC)C(C)=O.CO | +11 | 77 |  |
| CCC(OC)OC(C)=O | -29 | 80 |  |
| COC(C)(CC=O)OC | -2 | 83 |  |